Ring closure (ring of 5): 6 computed examples (gas phase, electronic energies; closed-shell steps only; from a machine-learned potential)

barrier, reaction energy in eV
- C#CCC([O-])(C=C)C=C → C=CC1(C=C)C[C-]=CO1: 0.82 ± 0.02, 0.24 ± 0.02
- C=C(C(=N)[S+]=O)/C(O)=C(\[O-])F → N=C1SOC/C1=C(\O)C(=O)F: 0.86 ± 0.09, -1.13 ± 0.09
- [N-]=[N+]=NC(=O)CC(O)CC=O → O=CCC(O)Cc1nnno1: 0.86 ± 0.03, 0.61 ± 0.03
- C=C(C=O)N(/C=C/C)CN → CC1C=[N+](CN)/C(=C\[O-])C1: 1.66 ± 0.03, -0.20 ± 0.03
- C/C=C(/CO)OC#CCl → CC1C(Cl)=[C-][O+]=C1CO: 2.14 ± 0.03, 0.39 ± 0.03
- Cc1ccc([CH-]C#N)cc1 → CC12C=C[C-](C=C1)C2C#N: 4.36 ± 0.03, 3.61 ± 0.03